Easiest computed reactions found for CCCC(=O)F, by partner (gas phase, electronic energies; reactants and products apart; machine-learned potential, ±0.6 kcal/mol)

- hydrogen cyanide → CC/C=C(/F)OC=N (barrier 45.5 kcal/mol, reaction energy +18.3 kcal/mol)
- hydrogen fluoride → CCCC(O)(F)F (barrier 37.7 kcal/mol, reaction energy -5.5 kcal/mol)
- phenol → CCC[C@@](O)(F)[C@H]1C=CC=CC1=O (barrier 31.8 kcal/mol, reaction energy +11.9 kcal/mol)
- hydrazine → CCCC(=O)NN.F (barrier 23.5 kcal/mol, reaction energy -12.0 kcal/mol)
- methylamine → CCCC(=O)NC.F (barrier 18.8 kcal/mol, reaction energy -10.9 kcal/mol)
- dimethylborane → CB(C)F.CCCC=O (barrier 13.8 kcal/mol, reaction energy -35.4 kcal/mol)
- formic acid → CCCC(O)(F)OC=O (barrier 15.6 kcal/mol, reaction energy -1.7 kcal/mol)
- furan → CCC[C@@]1(F)O[C@@H]2C=C[C@H]1O2 (barrier 33.7 kcal/mol, reaction energy +15.0 kcal/mol)
- dimethylamine → CCCC(=O)N(C)C.F (barrier 15.7 kcal/mol, reaction energy -10.0 kcal/mol)
- hydrogen chloride → CCCC(=O)Cl.F (barrier 28.4 kcal/mol, reaction energy +3.1 kcal/mol)
- methanethiol → CCCC(=O)SC.F (barrier 33.2 kcal/mol, reaction energy -4.1 kcal/mol)
- N,N-dimethylvinylamine → CC/C=C(\F)OC(C)N(C)C (barrier 31.2 kcal/mol, reaction energy +9.8 kcal/mol)
- silane → CCCC=O.F[SiH3] (barrier 38.4 kcal/mol, reaction energy -29.0 kcal/mol)